Lowest calculated barriers found (gas phase, electronic energies; relative to separate molecules; products apart, ions in contact; closed-shell steps only; machine-learned potential)

From Nc1[nH][nH]c(=O)c1S
* N[C@@]12NNC(=O)[C@@H]1S2, ΔE = 66 ± 2 kJ/mol; activation energy 184 ± 2 kJ/mol
* Nc1[nH]nc(O)c1S, ΔE = -4 ± 2 kJ/mol; activation energy 207 ± 2 kJ/mol
* NC1=N[NH2+]C([O-])=C1S, ΔE = 64 ± 2 kJ/mol; activation energy 216 ± 2 kJ/mol
* N=C(N)C(=S)C(=N)O, ΔE = 17 ± 2 kJ/mol; activation energy 233 ± 9 kJ/mol
* N=C1[NH2+]NC([O-])=C1S, ΔE = 148 ± 2 kJ/mol; activation energy 270 ± 2 kJ/mol
* N=C(N)/C(S)=C1\NO1, ΔE = 274 ± 2 kJ/mol; activation energy 284 ± 2 kJ/mol
* Nc1n[nH]c(O)c1S, ΔE = -9 ± 2 kJ/mol; activation energy 464 ± 2 kJ/mol

---

From C=C(N)C(C)[SiH2]CCN
* CC(=N)C(C)[SiH2]CCN, ΔE = -14 ± 3 kJ/mol; activation energy 264 ± 3 kJ/mol
* C=C[SiH2]C(C)C(=C)N.N, ΔE = 63 ± 3 kJ/mol; activation energy 267 ± 3 kJ/mol
* [CH-]=C([NH3+])C(C)[SiH2]CCN, ΔE = 299 ± 3 kJ/mol; activation energy 320 ± 3 kJ/mol
* C=C1[C@@H](N)C[SiH2][C@@H]1C.N, ΔE = 17 ± 3 kJ/mol; activation energy 379 ± 3 kJ/mol
* C=C(N)C(C)[SiH2]C.C=N, ΔE = 80 ± 3 kJ/mol; activation energy 418 ± 3 kJ/mol

---

From CP1OC(=O)S1.S=C/C=C1\CN1
* CP1O[C@@]2(O[C@@]3(C=CS2)CN3)S1, ΔE = -41 ± 4 kJ/mol; activation energy 97 ± 4 kJ/mol
* CP1O[C@@](O)([C@@H](C=S)C2=NC2)S1, ΔE = 23 ± 4 kJ/mol; activation energy 145 ± 4 kJ/mol
* CP1OC(O)(SC=C=C2CN2)S1, ΔE = 115 ± 4 kJ/mol; activation energy 206 ± 4 kJ/mol

---

From C=CN(CC)CNO
* C/C=N/CC.C=NO, ΔE = 18 ± 2 kJ/mol; activation energy 161 ± 2 kJ/mol
* CCN1CNOC1C, ΔE = -36 ± 2 kJ/mol; activation energy 178 ± 2 kJ/mol
* C=CNCC.C=NO, ΔE = 36 ± 2 kJ/mol; activation energy 244 ± 2 kJ/mol
* C/C=N\CNO.C=C, ΔE = 91 ± 2 kJ/mol; activation energy 256 ± 3 kJ/mol
* C=CN(C=N)CC.O, ΔE = -160 ± 2 kJ/mol; activation energy 260 ± 3 kJ/mol

---

From C/C=C1/CC/C1=N\N
* CCC1=C(N=N)CC1, ΔE = 29 ± 2 kJ/mol; activation energy 318 ± 2 kJ/mol

---

From CC/C=N/[OH2+]
* C#[N+]CC.O, ΔE = -207 ± 2 kJ/mol; activation energy 37 ± 1 kJ/mol
* CCC#[NH+].O, ΔE = -269 ± 2 kJ/mol; activation energy 73 ± 1 kJ/mol
* C1=[NH+]CC1.O, ΔE = -228 ± 2 kJ/mol; activation energy 105 ± 1 kJ/mol
* CC/C=[NH+]/O, ΔE = -99 ± 2 kJ/mol; activation energy 146 ± 1 kJ/mol

---

From C/N=C(\Cl)C1CN=C(C)O1
* C/N=C1\OC(C)=NCC1Cl, ΔE = 5 ± 3 kJ/mol; activation energy 243 ± 3 kJ/mol
* C=NC1(C)OC=C(Cl)N1C, ΔE = 119 ± 3 kJ/mol; activation energy 249 ± 3 kJ/mol
* CN1[C@@H](Cl)[C@@H]2C=N[C@@]1(C)O2, ΔE = 58 ± 3 kJ/mol; activation energy 305 ± 3 kJ/mol
* C=C1NCC(/C(Cl)=N/C)O1, ΔE = 69 ± 3 kJ/mol; activation energy 325 ± 3 kJ/mol

---

From CC(Cl)CC#COC=O
* CC(Cl)CC#CO.[C-]#[O+], ΔE = 25 ± 3 kJ/mol; activation energy 228 ± 3 kJ/mol
* C/C=C\C#COC=O.Cl, ΔE = 70 ± 3 kJ/mol; activation energy 236 ± 3 kJ/mol
* C/C=C/C#COC=O.Cl, ΔE = 74 ± 3 kJ/mol; activation energy 242 ± 3 kJ/mol
* C=C=COC=O.C=CCl, ΔE = 84 ± 3 kJ/mol; activation energy 246 ± 3 kJ/mol
* C=CCC#COC=O.Cl, ΔE = 92 ± 3 kJ/mol; activation energy 250 ± 3 kJ/mol